Calculated reactions, lowest barriers found (electronic energies, gas phase; ±2 kcal/mol)

# O=C1CC1(CF)N=S
- O=C1CC(CF)=NS1: reaction energy -68.6 kcal/mol   Ea = 2.8 kcal/mol  ([1,3] shift of a group)
- C=C1OSN=C1CF: reaction energy -40.5 kcal/mol   Ea = 23.1 kcal/mol  ([3,3] sigmatropic shift)